Calculated start, saddle point and product (gas phase, no zero-point energy; machine-learned potential, ±0.6 kcal/mol)

C=C=C(C#COC)OBC → C=C=C(OBC)C(C)=C=O ([1,3] shift of a group)

Reactant (Å):
C -3.268 -1.598 0.466
C -2.094 -1.030 0.513
C -0.925 -0.428 0.543
C -0.629 0.692 -0.287
C -0.396 1.659 -0.968
O -0.152 2.708 -1.696
C 0.359 2.391 -3.004
O 0.025 -0.870 1.453
B 1.364 -0.804 1.223
C 2.319 -1.337 2.335
H -3.464 -2.424 -0.206
H -4.079 -1.260 1.098
H 1.292 1.841 -2.911
H -0.374 1.802 -3.550
H 0.525 3.343 -3.495
H 1.761 -0.357 0.189
H 1.792 -1.705 3.213
H 3.013 -0.551 2.642
H 2.944 -2.141 1.937

Transition state (Å), 46.8 kcal/mol above it:
C -2.960 -1.132 0.243
C -1.783 -0.654 0.525
C -0.581 -0.117 0.763
C -0.159 1.051 0.129
C -0.513 1.931 -0.721
O -0.683 2.780 -1.531
C -0.184 1.893 -3.693
O 0.234 -0.753 1.679
B 1.583 -0.846 1.489
C 2.431 -1.555 2.586
H -3.095 -1.823 -0.581
H -3.832 -0.858 0.821
H 0.768 1.546 -3.326
H -1.048 1.253 -3.620
H -0.230 2.782 -4.298
H 2.054 -0.398 0.489
H 1.834 -1.955 3.403
H 3.160 -0.852 2.996
H 3.018 -2.363 2.144

Product (Å), at -41.0 kcal/mol:
C -3.389 -0.163 0.331
C -2.097 -0.134 0.140
C -0.808 -0.052 -0.094
C -0.235 0.672 -1.240
C -0.739 1.862 -1.499
O -1.192 2.908 -1.733
C 0.831 0.052 -2.108
O 0.075 -0.712 0.750
B 1.238 -0.154 1.180
C 2.154 -1.006 2.108
H -3.996 -0.978 -0.043
H -3.892 0.626 0.876
H 1.731 -0.154 -1.530
H 0.472 -0.882 -2.538
H 1.113 0.713 -2.925
H 1.523 0.953 0.825
H 1.679 -1.923 2.450
H 2.477 -0.423 2.972
H 3.069 -1.274 1.572

Changing bonds at start, saddle and product (Å; atoms numbered as listed): O6–C7 1.44, 2.39, 3.52; C4–C7 3.35, 3.91, 1.51


C=C1OCC(F)C1=C → C=c1ccoc1=C.F (loss of hydrogen fluoride)

Reactant (Å):
C -0.742 -1.838 -1.110
C -0.128 -0.752 -0.641
O 0.961 -0.205 -1.273
C 1.540 0.791 -0.427
C 0.418 1.279 0.463
F -0.264 2.314 -0.171
C -0.458 0.063 0.539
C -1.319 -0.209 1.520
H -1.624 -2.209 -0.614
H -0.381 -2.344 -1.990
H 2.334 0.343 0.175
H 1.944 1.581 -1.053
H 0.749 1.652 1.429
H -1.905 -1.117 1.520
H -1.459 0.481 2.340

Transition state (Å), 62.1 kcal/mol above it:
C -0.742 -1.840 -1.164
C -0.039 -0.875 -0.568
O 1.209 -0.512 -1.009
C 1.607 0.643 -0.303
C 0.672 0.927 0.715
F 0.051 2.497 -0.336
C -0.402 -0.037 0.589
C -1.436 -0.155 1.435
H -1.719 -2.101 -0.790
H -0.348 -2.362 -2.020
H 2.676 0.753 -0.205
H 1.053 1.698 -0.757
H 0.816 1.588 1.550
H -2.154 -0.956 1.338
H -1.576 0.561 2.231

Product (Å), at 0.7 kcal/mol:
C -0.664 -1.970 -1.083
C 0.005 -0.997 -0.467
O 1.266 -0.615 -0.920
C 1.681 0.411 -0.126
C 0.798 0.750 0.827
F 0.142 3.135 -1.077
C -0.342 -0.150 0.688
C -1.453 -0.208 1.439
H -1.642 -2.251 -0.730
H -0.243 -2.479 -1.935
H 2.655 0.806 -0.363
H 0.361 2.352 -0.635
H 0.932 1.506 1.582
H -2.226 -0.937 1.243
H -1.600 0.475 2.262

Bond lengths, start to saddle to product (Å; atoms in order): C4–H12 1.09, 1.28, 2.40; C5–F6 1.39, 1.99, 3.12; F6–H12 2.49, 1.35, 0.92


C=CO/C(CC)=N\C → C=C.C=NC(=O)CC (loss of ethylene)

Reactant (Å):
C 2.831 0.090 0.146
C 1.667 -0.203 -0.418
O 0.580 0.618 -0.263
C -0.690 0.074 -0.342
C -0.881 -1.314 0.193
C -0.577 -1.389 1.688
N -1.664 0.770 -0.740
C -1.416 2.127 -1.198
H 3.688 -0.532 -0.052
H 2.938 0.951 0.788
H 1.528 -1.051 -1.076
H -1.918 -1.572 -0.005
H -0.256 -2.024 -0.349
H -1.207 -0.692 2.237
H -0.769 -2.393 2.062
H 0.464 -1.144 1.894
H -0.430 2.258 -1.642
H -2.182 2.390 -1.921
H -1.500 2.814 -0.356

Transition state (Å), 65.6 kcal/mol above it:
C 2.606 1.172 -1.027
C 1.422 0.580 -1.206
O 0.576 0.151 0.382
C -0.620 -0.259 0.141
C -1.059 -1.570 0.719
C -0.985 -1.569 2.242
N -1.424 0.397 -0.679
C -0.906 1.583 -1.083
H 3.472 0.800 -1.555
H 2.726 2.018 -0.366
H 1.269 -0.309 -1.804
H -2.071 -1.767 0.372
H -0.404 -2.347 0.320
H -1.653 -0.818 2.661
H -1.276 -2.540 2.641
H 0.027 -1.348 2.576
H 0.401 1.303 -1.383
H -1.323 2.011 -1.987
H -0.577 2.291 -0.320

Product (Å), at 4.9 kcal/mol:
C 3.222 1.739 -1.960
C 2.212 0.969 -1.558
O 0.023 0.295 1.173
C -0.791 -0.351 0.559
C -1.545 -1.526 1.118
C -1.260 -1.767 2.588
N -1.065 -0.111 -0.816
C -1.279 1.099 -1.141
H 3.556 1.742 -2.989
H 3.745 2.386 -1.270
H 1.692 0.320 -2.250
H -2.608 -1.359 0.930
H -1.274 -2.388 0.506
H -1.539 -0.902 3.186
H -1.819 -2.629 2.947
H -0.200 -1.948 2.748
H 1.873 0.961 -0.531
H -1.441 1.338 -2.185
H -1.296 1.908 -0.412

Bond lengths, start to saddle to product (Å; atoms in order): C2–O3 1.37, 1.85, 3.56; C8–H17 1.09, 1.37, 3.21; C2–H17 3.46, 1.26, 1.08